Computed activation energies (electronic energies, gas phase; closed-shell steps only)

product, barrier (kcal/mol)

Reactions of C[SiH2]C#CCCl
C=C=C(Cl)[SiH2]C	59.7 ± 2.0  ([1,3] shift of a group)
C=C=C=[SiH]C.Cl	66.0 ± 0.5  (loss of hydrogen chloride)
C[SiH2]C1=C(Cl)C1	69.1 ± 2.0
C[SiH]=C=C=CCl.[H][H]	74.5 ± 0.5  (loss of hydrogen)

Reactions of C=CC(CC)(COC)NC
C=C/C(=C/OC)CC.CN	69.2 ± 0.7  (loss of methylamine)
CC[C@@]1(NC)COC[C@H]1C	70.1 ± 2.1
C=C.CC/C(COC)=N\C	90.3 ± 0.7  (loss of ethylene)
C=O.CC/C=C(\CC)NC	92.2 ± 0.7  (loss of formaldehyde)
C=C/C(COC)=N/C.CC	101.2 ± 0.7  (loss of ethane)
C=C.CC/C(COC)=N/C	102.5 ± 0.7  (loss of ethylene)
C=C/C(CC)=N/C.COC	102.7 ± 0.7